Calculated reaction energies (gas phase, electronic energies; products apart; ±0.6 kcal/mol)

{
  "reactant": "C=N/N=C(\\OP)C(C)C",
  "reactions_kcal_mol": [
    {
      "product": "C=[N+](P)/N=C(\\[O-])C(C)C",
      "reaction_energy": 6.2,
      "type": "[1,4] shift of a group"
    },
    {
      "product": "C=[N+](/N=C/C(C)C)P[O-]",
      "reaction_energy": 2.2
    },
    {
      "product": "C/N=N/[C@]1(OP)C[C@H]1C",
      "reaction_energy": 19.9
    }
  ]
}

---

{
  "reactant": "C[C@]1(S)C[C@@H](F)C1=O",
  "reactions_kcal_mol": [
    {
      "product": "C[C@]12C[C@@H](F)[C@@]1(O)S2",
      "reaction_energy": 6.9
    },
    {
      "product": "C=C(C)S.O=C=CF",
      "reaction_energy": 38.6,
      "type": "retro-[2+2] cycloaddition"
    },
    {
      "product": "CC1(CCF)SC1=O",
      "reaction_energy": -6.3
    },
    {
      "product": "C[C@]1(C(=O)S)C[C@H]1F",
      "reaction_energy": -2.0
    },
    {
      "product": "CC1(S)C=CC1=O.F",
      "reaction_energy": 10.2,
      "type": "loss of hydrogen fluoride"
    },
    {
      "product": "CC(=S)C(=O)C(C)F",
      "reaction_energy": -7.2
    },
    {
      "product": "C=C(S)CC(F)C=O",
      "reaction_energy": 0.5
    }
  ]
}

---

{
  "reactant": "CON(S)/C(Br)=C(\\C)SO",
  "reactions_kcal_mol": [
    {
      "product": "C=O.CC(SO)/C(Br)=N/S",
      "reaction_energy": -31.6,
      "type": "loss of formaldehyde"
    }
  ]
}